Lowest calculated barriers found (gas phase, electronic energies; reactants and products apart; machine-learned potential)

# CC(=C=O)C(C)=C=O

| product | barrier (kJ/mol) | reaction energy (kJ/mol) |
|---|---|---|
| C[C@]12C(=O)[C@@]1(C)C2=O | 138 ± 1 | 34 ± 1 |
| C=C(C=O)C(C)=C=O | 282 ± 1 | -38 ± 1 |


# C[C@@H](CN)[C@H](C=S)[C@@H](O)[SiH3]

| product | barrier (kJ/mol) | reaction energy (kJ/mol) |
|---|---|---|
| CC(/C=C/S)CN.O=C[SiH3] | 149 ± 3 | 83 ± 3 |
| C[C@@H](CN)[C@H](C[S-])C(=[OH+])[SiH3] | 228 ± 3 | 166 ± 9 |
| C[C@H]1CNSC[C@@H]1[C@@H](O)[SiH3] | 244 ± 3 | -37 ± 3 |
| CC(CN)/C(C=S)=C\[SiH3].O | 246 ± 3 | 17 ± 3 |
| C[C@@H](CN)/C(=C\S)[C@@H](O)[SiH3] | 275 ± 3 | 8 ± 3 |
| C=C(C)[C@H](C=S)[C@@H](O)[SiH3].N | 287 ± 3 | 61 ± 3 |


# C1O/C1=C1/CO1.P[SiH]1CC1

| product | barrier (kJ/mol) | reaction energy (kJ/mol) |
|---|---|---|
| P[SiH]1CC/C(=C2/CO2)CO1 | 158 ± 3 | -462 ± 3 |
| P[Si]1([C@@]2([C@H]3CO3)CO2)CC1 | 187 ± 3 | -228 ± 3 |